Calculated reactions, lowest barriers found (gas phase, no zero-point energy; reactants and products apart; ±0.4 kcal/mol)

Reactions of O.OCCCBr

| product | barrier (kcal/mol) | reaction energy (kcal/mol) | kind |
|---|---|---|---|
| Br.OCCCO | 48.1 | 8.6 |  |